Calculated reactions, lowest barriers found (electronic energies, gas phase; reactants and products apart; ±0.8 kcal/mol)

Start: COO.NC(=O)CC(N)=O
→ COOC(=O)CC(N)=O.N: Ea = 37 kcal/mol, energy change 1 kcal/mol


Start: C=COC.COC(=O)NC(C)=O
→ COC(=O)/N=C(/C)OC(C)OC: Ea = 40 kcal/mol, energy change 0 kcal/mol
→ COCCO/C(C)=N\C(=O)OC: Ea = 61 kcal/mol, energy change 8 kcal/mol
→ COCCO/C(=N\C(C)=O)OC: Ea = 69 kcal/mol, energy change 14 kcal/mol
→ CO[C@H]1CCOC(=O)N[C@@]1(C)O: Ea = 96 kcal/mol, energy change -11 kcal/mol


Start: C=COC.NC(=O)CC(=O)O
→ COC(C)OC(=O)CC(N)=O: Ea = 23 kcal/mol, energy change -20 kcal/mol
→ COC(C)O/C(N)=C/C(=O)O: Ea = 29 kcal/mol, energy change -8 kcal/mol
→ COC(C)OC(=N)CC(=O)O: Ea = 35 kcal/mol, energy change -6 kcal/mol
→ COCCOC(=N)CC(=O)O: Ea = 56 kcal/mol, energy change 3 kcal/mol


Start: C=COC.NC(=O)CC1CO1
→ CO[C@H](C)OC(=N)C[C@@H]1CO1: Ea = 41 kcal/mol, energy change -6 kcal/mol
→ COCCOC(=N)CC1CO1: Ea = 61 kcal/mol, energy change 3 kcal/mol
→ COCCNC(=O)CC1CO1: Ea = 78 kcal/mol, energy change -16 kcal/mol
→ CO[C@H](C)[C@@]1(CC(N)=O)CO1: Ea = 87 kcal/mol, energy change -26 kcal/mol